Easiest reactions found, calculated (gas phase, electronic energies; reactants and products apart; closed-shell steps only; ±3 kJ/mol)

C=NC[C@]1(C)NC[C@]1(N)O
* C=NCC1(C)NCC1=O.N, barrier 187 kJ/mol, energy change 47 kJ/mol
* C=NCC(C)NCC(N)=O, barrier 273 kJ/mol, energy change -96 kJ/mol
* C=NCC(C)(NC)C(N)=O, barrier 282 kJ/mol, energy change -84 kJ/mol
* C[C@]12CNCN[C@]1(O)CN2, barrier 337 kJ/mol, energy change 42 kJ/mol
C=C1N[C@](N)(CS)O[C@@]1(O)Cl
* C=C1NC(N)(CS)OC1=O.Cl, barrier 45 kJ/mol, energy change -31 kJ/mol
* C=C(NC(N)(O)CS)C(=O)Cl, barrier 185 kJ/mol, energy change -14 kJ/mol
BC(F)C(=C)F.C/N=C(\F)C#N
* B[C@H](F)[C@@](C)(F)[C@@](F)(C#N)N=C, barrier 178 kJ/mol, energy change -98 kJ/mol
* B[C@H](F)[C@@]1(F)CN(C)C(F)=C=N1, barrier 216 kJ/mol, energy change 83 kJ/mol
* B[C@H](F)[C@]1(F)CN(C)C(F)=C=N1, barrier 222 kJ/mol, energy change 95 kJ/mol
C=C/C(Br)=N/O.FCP1CO1
* ON/C(Br)=C/CC1OP1CF, barrier 335 kJ/mol, energy change -46 kJ/mol